Isomers, calculated energies in kJ/mol (electronic energies, gas phase; best shapes found; from a machine-learned potential, ±3 kJ/mol)

| isomer | energy |
|---|---|
| O=CC(O)COP(=O)(O)O | 0 |
| O=P1(O)OCC(C(O)O)O1 | 0 |
| O=P(O)(O)OC/C(O)=C\O | 31 |
| O=CC1COP(O)(O)(O)O1 | 48 |
| O=C1C(O)COP1(O)(O)O | 137 |

| isomer | energy |
|---|---|
| CC(=O)CC1C=C(C)C1 | 0 |
| C=C/C=C(\C)OC(=C)C | 38 |
| CC1(C)O[C@@]2(C)C=C[C@@H]12 | 82 |
| C=C(C)OC1(C)C=CC1 | 99 |